Computed activation energies (electronic energies, gas phase; relative to separate molecules; ±0.8 kcal/mol)

C=NOC(C)O.[PH2]#[N+]/C=C/[S-]
- C[C@@H](O)ONC[C@H](C=S)N=P: Ea = 27 kcal/mol
- CC(O)ON(C)SC=C=NP: Ea = 47 kcal/mol